Loss of formic acid, calculated barrier and reaction energy (gas phase, no zero-point energy; reactants and products apart; closed-shell steps only; from a machine-learned potential)

barrier, reaction energy in kJ/mol
C=C=C(F)NS.C=CNC(O)O | C=C/C(F)=N\S.CC=N.O=CO | 93 ± 4 | -128 ± 4
N/C(=C/F)OC=O | N=C=CF.O=CO | 167 ± 2 | +108 ± 2
CC/C=N/CC(=S)OCO | CC/C=N/CC=S.O=CO | 240 ± 3 | +27 ± 3
O=C=COC#CC(O)O | C#COC=C=O.O=CO | 255 ± 2 | -4 ± 2